Addition, calculated (electronic energies, gas phase; relative to separate molecules; closed-shell steps only; from a machine-learned potential, ±0.7 kcal/mol)

(reaction energy; kcal/mol)
CC#Cc1ccc[nH]1.Cl | CC(Cl)=C=C1CC=CN1 | +8.8
C=CCCF.N=C/C=C/CN | N=CCC(CN)C/C=C/CF | -19.8
Cl.OCCc1ccc[nH]1 | OCC[C@H]1NC=C[C@@H]1Cl | +7.8
BC.CS(=O)c1ccc[nH]1 | CBC1C=CC(S(C)=O)N1 | -6.5
CS.c1c[nH]c(-c2ccco2)c1 | CSC1(c2ccco2)C=CCN1 | +8.4
OCCc1ccc[nH]1.[SiH4] | OCC[C@H]1C=C[C@H]([SiH3])N1 | +4.0
BO.OCCc1ccc[nH]1 | BOC1CC=C(CCO)N1 | +4.5
BO.Fc1ccc(-c2ccc[nH]2)cc1 | OBC1(c2ccc(F)cc2)C=CCN1 | -3.2
N#Cc1ccc[nH]1.S | N=C(S)c1ccc[nH]1 | -10.3
C=CC=C.ClCc1ccc[nH]1 | C=CCCC1C=CN/C1=C\Cl | -1.4
CS.Cc1ccc[nH]1 | CSC1(C)CC=CN1 | +1.8
C=CC=C.OCc1ccc[nH]1 | C/C=C\Cc1cc[nH]c1CO | -22.1
CC(=O)Cc1ccc[nH]1.O=CO | CC(=O)CC1=CC(C(O)O)C=N1 | +15.8
P.c1c[nH]c(C2CC2)c1 | P[C@H]1C=CN[C@@H]1C1CC1 | +0.5
C=COC.c1cc[nH]c1 | COCCC1C=CN=C1 | -3.2